Calculated reaction energies (gas phase, electronic energies; products apart; closed-shell steps only; ±0.5 kcal/mol)

Start: CC(C)BCCCl

| product | reaction energy (kcal/mol) | kind |
|---|---|---|
| C=C.CC(C)BCl | -2 | loss of ethylene |
| BC(C)C.C=CCl | 37 |  |
| CCCBCCCl | -1 |  |
| CCB(C)CCCl | -13 |  |
| C=CBC(C)C.Cl | 16 | loss of hydrogen chloride |
| BCC=C(C)C.Cl | 22 | loss of hydrogen chloride |

---

Start: C=C(C)NCC(C)(C)C

| product | reaction energy (kcal/mol) | kind |
|---|---|---|
| C=C(C)C.C=CC.C=N | 48 |  |
| C=NC(=C)C.CC(C)C | 24 |  |